Calculated reactions, lowest barriers found (gas phase, no zero-point energy; closed-shell steps only; machine-learned potential)

{"reactant": "O=C1CCN2C[C@]1(Br)[C@]21[BH2-][NH2+]1", "reactions_kcal_mol": [{"product": "OC1=C(Br)C/[N+](=C2\\[BH2-]N2)CC1", "barrier": 38.6, "reaction_energy": -10.6, "error": 0.8}, {"product": "O=C1CC[NH+]2CC1(Br)C21[BH2-]N1", "barrier": 65.6, "reaction_energy": 13.7, "error": 0.8, "type": "hydrogen shift"}, {"product": "BNC1=C(Br)CN1CCC=O", "barrier": 78.4, "reaction_energy": -9.3, "error": 0.8}, {"product": "O=CCCN1C=C(Br)C12[BH2-][NH2+]2", "barrier": 80.1, "reaction_energy": 19.8, "error": 0.8}]}


{"reactant": "O=C(O)C1(F)NO1", "reactions_kcal_mol": [{"product": "O=C(O)NC(=O)F", "barrier": 43.4, "reaction_energy": -77.5, "error": 2.1}, {"product": "O=C(O)/C(F)=[NH+]\\[O-]", "barrier": 45.2, "reaction_energy": 5.4, "error": 0.5, "type": "ring opening"}, {"product": "OC1(O)N2OC21F", "barrier": 55.8, "reaction_energy": 44.3, "error": 0.5}, {"product": "O=C(O)C(=O)NF", "barrier": 62.5, "reaction_energy": -5.1, "error": 2.1}, {"product": "O=C(O)ON[C]F", "barrier": 70.1, "reaction_energy": 17.1, "error": 0.5}]}